Easiest reactions found, calculated (gas phase, no zero-point energy; products apart; closed-shell steps only; from a machine-learned potential, ±0.6 kcal/mol)

product, barrier, reaction energy (kcal/mol)

C=NC(=O)CNC(C)=O
C=NC1(O)CN=C(C)O1	41.7	10.8
C=N.CC1=NCC(=O)O1	44.7	15.5
C=NC1(O)CNC(=C)O1	58.3	25.1
C=NC(C)=O.CN=C=O	58.6	19.8
CC(=O)N1CNC(=O)C1	59.6	-18.6
CC12NCC(=NCO1)O2	65.3	45.4
C.C=NC(=O)CN=C=O	88.3	17.3  (loss of methane)


Oc1cccc(CF)c1
O=C1C=C(CF)C=CC1	72.1	18.0  (hydrogen shift)
[OH2+]c1[c-]c(CF)ccc1	88.0	87.5  ([1,3] hydrogen shift)
OC1=C/C(=C\F)C=CC1	97.1	23.2  ([1,5] hydrogen shift)
OC1=C=C(CF)C=CC1	98.0	69.7